Calculated reaction energies (gas phase, no zero-point energy; reactants and products apart; closed-shell steps only; from a machine-learned potential, ±0.6 kcal/mol)

Reactant: C=CN(C)C.CC1CO1
Product: [CH2-]/[N+](C)=C\CC(C)CO
Reaction energy: -7 kcal/mol

Reactant: C=CN(C)C.CC1CO1
Product: C[C@@H](N(C)C)[C@@]1(C)CO1
Reaction energy: -22 kcal/mol


Reactant: C=CN(C)C.O=C(O)C1CO1
Product: C[C@@H](OC(=O)[C@@H]1CO1)N(C)C
Reaction energy: -18 kcal/mol

Reactant: C=CN(C)C.O=C(O)C1CO1
Product: C[C@@H](OC(=O)[C@H]1CO1)N(C)C
Reaction energy: -18 kcal/mol

Reactant: C=CN(C)C.O=C(O)C1CO1
Product: CC(O/C(O)=C1\CO1)N(C)C
Reaction energy: 24 kcal/mol

Reactant: C=CN(C)C.O=C(O)C1CO1
Product: CN(C)CCOC(=O)C1CO1
Reaction energy: -10 kcal/mol


Reactant: CC(=O)O.CSC1CO1
Product: CSC(CO)CC(=O)O
Reaction energy: -35 kcal/mol


Reactant: C#CCC1CO1.CC(=O)O
Product: C=C(CC1CO1)OC(C)=O
Reaction energy: -27 kcal/mol

Reactant: C#CCC1CO1.CC(=O)O
Product: CC(O)(O)C=C=CC1CO1
Reaction energy: 1 kcal/mol

Reactant: C#CCC1CO1.CC(=O)O
Product: C=C(O)O/C=C/CC1CO1
Reaction energy: -1 kcal/mol


Reactant: CC#CC1CO1.CC(=O)O
Product: C/C=C(/OC(C)=O)C1CO1
Reaction energy: -24 kcal/mol

Reactant: CC#CC1CO1.CC(=O)O
Product: C=C=C(C1CO1)C(C)(O)O
Reaction energy: 1 kcal/mol


Reactant: N.SC1CO1
Product: NC1CO1.S
Reaction energy: -1 kcal/mol


Reactant: CCC1CO1.N
Product: CCC(O)CN
Reaction energy: -29 kcal/mol


Reactant: Fc1ccc(C2CO2)cc1.N
Product: NCC(O)c1ccc(F)cc1
Reaction energy: -29 kcal/mol

Reactant: Fc1ccc(C2CO2)cc1.N
Product: N[C@@H]1CC(F)=CC=C1[C@H]1CO1
Reaction energy: 16 kcal/mol

Reactant: Fc1ccc(C2CO2)cc1.N
Product: N[C@@H]1C=C(F)C=C[C@H]1[C@H]1CO1
Reaction energy: 21 kcal/mol

Reactant: Fc1ccc(C2CO2)cc1.N
Product: N[C@@H]1CC([C@H]2CO2)=CC=C1F
Reaction energy: 17 kcal/mol

Reactant: Fc1ccc(C2CO2)cc1.N
Product: N[C@@]1([C@H]2CO2)C=CC(F)=CC1
Reaction energy: 18 kcal/mol

Reactant: Fc1ccc(C2CO2)cc1.N
Product: N[C@@H]1C=C([C@H]2CO2)C=C[C@H]1F
Reaction energy: 20 kcal/mol


Reactant: CC(C)(C)C1CO1.N
Product: CC(C)(C)C(O)CN
Reaction energy: -28 kcal/mol

Reactant: CC(C)(C)C1CO1.N
Product: CC(C)(C)C(N)CO
Reaction energy: -26 kcal/mol


Reactant: N.O.O=[N+]([O-])C1CO1
Product: N.O=CCO.O=NO
Reaction energy: -20 kcal/mol

Reactant: N.O.O=[N+]([O-])C1CO1
Product: N.O=NO.OC1CO1
Reaction energy: -1 kcal/mol


Reactant: CSC1CO1.N
Product: CSC(N)CO
Reaction energy: -30 kcal/mol


Reactant: CC1CO1.N
Product: CC(O)CN
Reaction energy: -29 kcal/mol